Easiest reactions found, calculated (electronic energies, gas phase; reactants and products apart)

From N=C1NC(=O)C1CN

| product | barrier (eV) | reaction energy (eV) |
|---|---|---|
| N=C=CCN.N=C=O | 2.01 ± 0.02 | 1.14 ± 0.02 |
| N=C=N.NCC=C=O | 2.74 ± 0.02 | 1.51 ± 0.02 |
| N=C1N=C(O)C1CN | 2.89 ± 0.03 | 0.84 ± 0.02 |
| N=C(N)C(=C=O)CN | 3.19 ± 0.03 | 0.33 ± 0.02 |
| N#CNC(=O)CCN | 4.08 ± 0.03 | -0.31 ± 0.02 |
| N=C1C(CN)N1C=O | 4.45 ± 0.09 | 1.48 ± 0.02 |

From BCC=S.C=C(N)N1CP1

| product | barrier (eV) | reaction energy (eV) |
|---|---|---|
| BCCSP1CN1C(=C)N | 0.81 ± 0.03 | -1.67 ± 0.03 |
| BC[C@@H]1SP2CN2[C@@]1(C)N | 1.61 ± 0.03 | -2.41 ± 0.03 |